Isomers by computed energy, kcal/mol (gas phase, electronic energies; best shapes found; from a machine-learned potential, ±0.6 kcal/mol)

isomer,energy
C=C(C)C(Cl)OC(C)C,0
C/C(Cl)=C(\C)OC(C)C,1
C=C(Cl)CCOC(C)C,5
CC(C)O[C@@H]1C[C@]1(C)Cl,12

---

isomer,energy
CC1CC(C(C)C)=C[SiH2]1,0
CC1C=C(C(C)C)C[SiH2]1,0
CC(C)=C1C[SiH2]C(C)C1,3
CC(C)[C@]12C[SiH2][C@H](C1)C2,11
CC(C)C1(C[SiH3])C=CC1,34

---

isomer,energy
O=C(O)CCc1ccccc1,0
O=C1CCC2(C=CC=CC2)O1,26
O=C(O)CC=C1C=CCC=C1,28
O=C1CC[C@@H]2C=CC=C[C@H]2O1,31
O=C(O)C1CC12C=CCC=C2,38
O[C@@]12CCC3=C[C@@H](C=C[C@@H]31)O2,67

---

isomer,energy
C/N=C(\C)CCC(S)Cl,0
CCC(C)(NC)C(=S)Cl,3
CN[C@@]1(C)CC[C@]1(S)Cl,6

---

isomer,energy
O=CCCOC(F)(F)F,0
O=CC(CO)C(F)(F)F,3
OC/C=C/OC(F)(F)F,12
FC(F)(F)OCC1CO1,23

---

isomer,energy
C=C(Br)C(Cl)BF,0
F/C(=C\Cl)CBBr,19
C=C(Br)C(F)BCl,20
F[C@@]1(Br)CB[C@@H]1Cl,48
B=C(Cl)C(C)(F)Br,69